Loss of methanethiol: 6 computed examples (electronic energies, gas phase; products apart; closed-shell steps only; from a machine-learned potential, ±0.6 kcal/mol)

barrier, reaction energy in kcal/mol
- CS[C@@]1(C=O)C[C@@H]1F → CS.O=CC1=CC1F: 85.8, +44.2
- NC(=O)/C=C(\O)CS → CS.NC(=O)C=C=O: 97.4, +27.2
- C=C(O)CS → C=C=O.CS: 91.8, +17.3
- N=C(CS)C(N)F → CS.N#CC(N)F: 102.3, +14.3
- COC(=O)/C=C(\O)CS → COC(=O)C=C=O.CS: 100.4, +25.2
- C=CCC1(SC)CCO1 → C=CCC1=CCO1.CS: 62.1, +29.4